Calculated relative energies of isomers, eV (gas phase, no zero-point energy; best shapes found; ±0.03 eV)

isomer,energy
N=C1OC[SiH2][SiH2]C1=O,0.00
N#CC(=O)[SiH2][SiH2]CO,0.04
[NH2+]=C1OC[SiH2][SiH]=C1[O-],0.62
N=C=C(O)[SiH2][SiH2]C=O,1.07

isomer,energy
CCC/N=C/C(C)C(=O)F,0.00
CC/C=N/C=C\C(C)(O)F,0.47
CC/C=N\C=C/C(C)(O)F,0.61
CCC/N=C/[C@H]1O[C@@]1(C)F,1.30
CCCN1C=CC(C)(F)O1,1.76
CCCN1OC(C)=CC1F,1.82

isomer,energy
C=C1O[C@@H]2C[C@@]1(PO)CCO2,0.00
C#CC(C)(CCOC=O)PO,0.88
C#C[C@]1(PO)CCO[C@H](O)C1,1.07
C#CC(CC=O)(CCO)PO,1.49
C#CC(C=C)(CC(O)O)PO,1.56

isomer,energy
CC#CC(C)(C)/C=C/C(C)=O,0.00
C=C(C(C)=O)C(C)(C)C#CC,0.09
CC#C/C(C)=C(C)\C=C(\C)O,0.24
CC#CC(C)(C)C1=CC1(C)O,1.82

isomer,energy
CC1(F)CC=C(S)C1=N,0.00
CC1(F)CCC(=S)C1=N,0.12
CC(F)CCC(=S)C#N,0.40
CC(F)(C#N)CCC=S,0.51
C=C(F)CCC(S)=C=N,1.52

isomer,energy
C=C=C(N)C1=C(F)C(=O)C1,0.00
C=C1CC(C(F)=C=O)=C1N,0.13
C=C=C(N)C(=C)C(F)=C=O,0.56

isomer,energy
CC(C)NC=P,0.00
CC(N)CC=P,0.20
C=CCC(N)P,0.36
C[C@H]1C[C@H](P)N1,0.59

isomer,energy
CC(C)=C1CC(=O)C(O)=N1,0.00
CC(C)(C#N)CC(O)=C=O,1.14
CC(=O)C(=O)N=C=C(C)C,1.17
C=C(O)C(=O)N=C=C(C)C,1.35
C=C1OC1(O)N=C=C(C)C,2.99

isomer,energy
COCCC(C)C(N)=O,0.00
CCCCOCC(N)=O,0.02
C[C@H]1CCOC[C@]1(N)O,0.15
C[C@@H](CC=O)[C@@](C)(N)O,0.22
COCCC(C)C(=N)O,0.58
CCCCOCC(=N)O,0.67

isomer,energy
[C-]#[N+]C(C)C=C,0.00
C=C1C=NC1C,0.25
C=C=C/N=C/C,0.51
CC1=CN=C1C,1.38